Isomers by computed energy, eV (gas phase, no zero-point energy; best shapes found)

COCC1C=CC(=[OH+])N=C1 < C[OH+][C@]12C=C[C@H](C=N1)CO2 < C=[O+]CC1C=NC(O)=CC1
0.00, 1.06 ± 0.03, 1.39 ± 0.03

FCc1cc[nH]c1 < FCC1=CC=NC1 < FCC1=CCN=C1
0.00, 0.65 ± 0.02, 0.67 ± 0.02

CC(=O)/C=C/C=O < C/C(O)=C/C=C=O < CC(=O)C1CC1=O < C=C(O)C1CC1=O < C/C(O)=C1\CC1=O
0.00, 0.39 ± 0.01, 0.83 ± 0.01, 1.42 ± 0.01, 1.48 ± 0.01

N#CC1NCS1 < N#C/C=[NH+]/C[S-] < C=[NH+]C([S-])C#N
0.00, 0.91 ± 0.02, 0.92 ± 0.02